Computed reactions and their energies (gas phase, no zero-point energy; relative to separate molecules; machine-learned potential)

CC(=O)/C=C/[SiH3].NO

| product | reaction energy (kcal/mol) |
|---|---|
| CC(O)(/C=C/[SiH3])NO | -11.7 ± 0.6 |
| CC(=O)CC([SiH3])NO | -17.1 ± 0.6 |
| CC(=O)CC([SiH3])ON | -11.7 ± 0.6 |
| CC(=O)C(C[SiH3])ON | -15.8 ± 0.6 |

C=CC(=O)CCO.NO

| product | reaction energy (kcal/mol) |
|---|---|
| [O-][NH2+]C/C=C(\O)CCO | -2.6 ± 0.6 |
| NOC/C=C(\O)CCO | -6.1 ± 0.6 |
| NOCCC(=O)CCO | -15.5 ± 0.6 |

C#CCCC(=O)C=C.NO

| product | reaction energy (kcal/mol) |
|---|---|
| C#CCC/C(O)=C/CNO | -13.8 ± 0.7 |
| C#CCCC(O)(C=C)ON | -10.6 ± 0.7 |
| C=CC(=O)CCC(=C)ON | -32.5 ± 0.7 |
| C#CCCC(=O)CCON | -16.1 ± 0.7 |
| C=CC(=O)CC/C=C/ON | -28.6 ± 0.7 |

CC(=O)/C=C/Oc1ccccc1.c1c[nH]cn1

| product | reaction energy (kcal/mol) |
|---|---|
| CC(O)(/C=C/Oc1ccccc1)C1N=CC=N1 | +7.2 ± 1.2 |

C=CC(=O)Cc1cccs1.c1c[nH]cn1

| product | reaction energy (kcal/mol) |
|---|---|
| C=CC(O)(Cc1cccs1)n1ccnc1 | -9.8 ± 1.1 |

C=CC(=O)CC=O.c1c[nH]cn1

| product | reaction energy (kcal/mol) |
|---|---|
| O=CCC(=O)[C@H]1C[C@H]2C=N[C@@H]1N2 | -6.4 ± 0.8 |
| C[C@H](C(=O)CC=O)[C@@H]1N=C=CN1 | +50.7 ± 0.8 |